Easiest computed reactions found for CP(C)C1=CC(=O)NC1=O, by partner (gas phase, no zero-point energy; reactants and products apart; from a machine-learned potential, ±1.1 kcal/mol)

barrier and reaction energy in kcal/mol
methylborane → CB[C@H]1C(=O)NC(=O)[C@@H]1P(C)C   -0.1   -35.9
hydrogen chloride → CP(C)C1=CC(O)(Cl)NC1=O   20.9   +5.0
methanethiol → CSC1(O)C=C(P(C)C)C(=O)N1   33.5   0.0
isoprene → CC1=CCOC2(C=C(P(C)C)C(=O)N2)C1   34.0   -12.7
1-methoxybutadiene → C/C=C\C(OC)N1C(=O)C=C(P(C)C)C1=O   36.4   -16.5
aniline → CP(C)[C@H]1C(=O)NC(=O)[C@@H]1[C@H]1C=CC=CC1=N   29.2   +0.7
pyrrole → C1=CN=CC1.CP(C)C1=CC(O)=NC1=O   37.2   +36.7